Computed barriers for different R in [R]CC(=O)SC with water (gas phase, electronic energies; reactants and products apart; lowest routes found; machine-learned potential, ±0.7 kcal/mol)

R = 4-methylphenyl: CSC(=O)Cc1ccc(C)cc1.O → CS.Cc1ccc(CC(=O)O)cc1

barrier, reaction energy (kcal/mol)
R = 2-hydroxyethyl, 44, -2
R = 2-oxopropyl, 40, -2
R = mercapto, 41, 0
R = cyclobutyl, 42, -1
R = trifluoromethoxy, 42, 0
R = propynyl, 45, 0
R = methylthio, 43, -1
R = difluoromethyl, 43, -1
R = H, 42, -2
R = 4-chlorophenyl, 41, -1
R = 4-(trifluoromethyl)phenyl, 45, 0
R = 4-methylphenyl, 41, -1